Hydrogen transfer between molecules, calculated (electronic energies, gas phase; relative to separate molecules; products in contact)

(reaction energy, barrier; kJ/mol)
COCC(S)Br.O=C(F)/N=N\C(O)=[NH+]/[O-] → COCC(=[SH+])Br.[O-]N/C(O)=N\N=C(\O)F: 82 ± 9, 164 ± 10
COCC(=O)O.FC1C=CN=C1 → CO/C=C(/[O-])O.FC1C=[N+]=CC1: 152 ± 9, 180 ± 4
SCC1CCC1.[CH2-][S+](C)C → C[S+](C)C.[S-]CC1CCC1: -44 ± 3, 14 ± 3
CC/C=C/C=O.[CH2-][S+](C)C → C/C=C/C=C/[O-].C[S+](C)C: -28 ± 3, 84 ± 3